Calculated relative energies of isomers, kcal/mol (gas phase, no zero-point energy; best shapes found; from a machine-learned potential, ±0.4 kcal/mol)

C[C@@H]1[C@H](O)CC[C@]1(C)O < CC[C@@H](O)[C@@H](C)C(C)=O < CCC(O)CCC(C)=O < CC[C@](C)(O)[C@H](C)C=O < CCC(C)(O)CCC=O < CCC(O)/C(C)=C(/C)O
0.0, 2.6, 3.6, 8.6, 9.0, 12.6